Computed reactions and their energies (gas phase, electronic energies; products apart; closed-shell steps only; ±0.5 kcal/mol)

# O=C(CCCl)OO

| product | reaction energy (kcal/mol) |
|---|---|
| C=CC(=O)OO.Cl | +18 |
| Cl.O=C1CCOO1 | +10 |
| O=C=CCCl.OO | +42 |